Calculated relative energies of isomers, kJ/mol (electronic energies, gas phase; best shapes found; machine-learned potential)

| isomer | energy |
|---|---|
| OB1OCC[C@@H]2CC[C@H]1C2 | 0 |
| C=C[C@@H]1CC[C@H](B(O)O)C1 | 29 ± 3 |
| C=C(CC/C=C/C)B(O)O | 86 ± 3 |

| isomer | energy |
|---|---|
| C[C@@H]1O[SiH2][C@H]2CC[C@H](C2)O1 | 0 |
| C[C@H]1O[SiH2][C@H]2CC[C@H](C2)O1 | 2 ± 3 |
| CC(=O)O[C@@H]1CC[C@H]([SiH3])C1 | 76 ± 3 |

| isomer | energy |
|---|---|
| C1=CC2(C=NC1)CN2 | 0 |
| NCC1=C=CCN=C1 | 132 ± 2 |
| NCC1=CNCC#C1 | 201 ± 2 |

| isomer | energy |
|---|---|
| COC1=CN=CCC1SC | 0 |
| COC1=C(SC)CCN=C1 | 10 ± 3 |
| CO[C@@]12C=NC[C@@H]1[C@@H]2SC | 64 ± 3 |
| CO[C@@]12[C]NC[C@@H]1[C@@H]2SC | 184 ± 3 |
| COC1=CN=CC1[CH-][SH+]C | 246 ± 3 |

| isomer | energy |
|---|---|
| CC(=O)C1CCCC1 | 0 |
| CC(O)=C1CCCC1 | 37 ± 1 |
| C=C(O)C1CCCC1 | 49 ± 1 |
| C[C@@]1(O)[C@@H]2CC[C@H]1C2 | 93 ± 1 |
| C=CCC/C=C(/C)O | 111 ± 1 |

| isomer | energy |
|---|---|
| O/N=C1\NCCS1 | 0 |
| O/N=C\NCC=S | 95 ± 2 |
| O=NC1NCCS1 | 97 ± 2 |
| O=[N+]1CCNC1[S-] | 171 ± 2 |
| C=NC(N=O)SC | 179 ± 2 |
| O[N-]C1[NH+]=CCS1 | 242 ± 2 |